Loss of methanol, calculated reaction energy (gas phase, no zero-point energy; products apart; closed-shell steps only; from a machine-learned potential, ±0.6 kcal/mol)

reaction energy in kcal/mol
COC(C)(CN)CC#N>>C/C(=C\N)CC#N.CO  +14.3
C/C=C(\CO)N(C)OC>>C=N/C(=C/C)CO.CO  -16.0
COC(C)(CN)CC#N>>C/C(=C/N)CC#N.CO  +14.4
COC(S)(/C=N\O)CCl>>CO.O=N/C=C(\S)CCl  +24.9
CO/C(C)=C(/Cl)C=N>>C=C=C(Cl)C=N.CO  +33.5
CO[C@H]1NCP(C)[C@H]1N>>CO.CP1CN=CC1N  +12.8
CCC(O)(/C=C\ON)OC>>CCC(=O)/C=C\ON.CO  +7.5
COC(S)(CO)CC=C=O>>CO.O=C=CCC(=S)CO  +15.6
COC(C)(CN)CC#N>>C/C(=C/C#N)CN.CO  +16.1
COC(S)(/C=N\O)CCl>>CO.O/N=C\C(=S)CCl  +13.8